Computed activation energies (gas phase, no zero-point energy; relative to separate molecules; from a machine-learned potential, ±2 kJ/mol)

C=CC(O)/N=C/C

| product | barrier (kJ/mol) |
|---|---|
| C/C=C/O.CC#N | 188 |
| C/C=C\O.CC#N | 197 |
| C=CN1[C@H](C)[C@H]1O | 225 |
| C#C.CC/N=C/O | 274 |
| C/C=N/[C@H]1O[C@@H]1C | 285 |
| CC1CCC(O)=N1 | 293 |
| C=CNC(O)C=C | 296 |
| C=C/C=N/C=C.O | 307 |

* * *

NBC/C=C\S.S=C1CCC=N1

| product | barrier (kJ/mol) |
|---|---|
| NBC[C@H](C=S)[C@H]1CCC(=S)N1 | 40 |
| NBC/C=C\SC1(S)CCC=N1 | 114 |
| NBCC(C=S)N1CCCC1=S | 126 |
| NBC[C@H]1[C@@H]2CCC(=N2)S[C@H]1S | 144 |
| NB(C/C=C\S)SC1=NCCC1 | 162 |
| NBC/C=C\SSC1=NCCC1 | 207 |